Calculated reactions (gas phase, no zero-point energy; relative to separate molecules; machine-learned potential)

**C=C(C)c1ccncc1.Oc1ccccc1**
* CC(C)(c1ccncc1)C1C=CC=CC1=O, Ea = 31.9 ± 1.1 kcal/mol  (addition)

**C=C(C)C#CC.Oc1ccccc1**
* CC#CC(C)(C)C1C=CC=CC1=O, Ea = 33.6 ± 0.5 kcal/mol  (addition)
* CC#CC(C)COc1ccccc1, Ea = 58.4 ± 0.5 kcal/mol  (addition)
* CC=C=C(C)Cc1cccc(O)c1, Ea = 58.6 ± 0.5 kcal/mol  (addition)

**C=C(C)C#N.Oc1ccccc1**
* C[C@@]1(C#N)C[C@H]2C=C[C@]1(O)C=C2, Ea = 32.9 ± 0.9 kcal/mol  ([4+2] cycloaddition)
* C[C@@]1(C#N)C[C@]2(O)C=C[C@H]1C=C2, Ea = 34.1 ± 0.8 kcal/mol  ([4+2] cycloaddition)
* CC(C#N)COc1ccccc1, Ea = 54.0 ± 0.8 kcal/mol  (addition)
* CC1=C=N[C@@H]2C=CC(O)=C[C@@H]2C1, Ea = 58.1 ± 0.8 kcal/mol  ([4+2] cycloaddition)